Calculated reactions, lowest barriers found (gas phase, no zero-point energy; relative to separate molecules; products apart, ions in contact; closed-shell steps only)

Reactions of FC#CC1CO1.FC1CNC=N1

| product | barrier (kJ/mol) | reaction energy (kJ/mol) |
|---|---|---|
| FC(=C=C1CO1)[C@@H]1NC[C@@H](F)N1 | 143 ± 4 | -93 ± 4 |
| F/C=C(/[C@@H]1N=C(F)CN1)[C@H]1CO1 | 156 ± 4 | -213 ± 4 |
| F/C=C(\[C@@H]1CO1)N1C=NC[C@H]1F | 174 ± 4 | -209 ± 4 |

Reactions of C=C(C)C1=CC(N)(O)C1

| product | barrier (kJ/mol) | reaction energy (kJ/mol) |
|---|---|---|
| C=C(C)C(=C)/C=C(/N)O | 137 ± 3 | -45 ± 3 |
| C=C(C)C(=C)/C=C(\N)O | 145 ± 3 | -36 ± 3 |
| C=C(C)C1=CC(=O)C1.N | 184 ± 3 | 13 ± 3 |
| C=C(C)C1=CC(=N)C1.O | 218 ± 3 | 39 ± 3 |
| C=C(C)C(=C)CC(N)=O | 221 ± 3 | -125 ± 3 |

Reactions of SC1=NC[C@@H]2C[C@@H]2O1

| product | barrier (kJ/mol) | reaction energy (kJ/mol) |
|---|---|---|
| S=C1NC[C@@H]2C[C@@H]2O1 | 113 ± 2 | -35 ± 2 |
| O[C@H]1C[C@H]1CN=C=S | 170 ± 2 | -8 ± 2 |
| O=C(S)NCC1C=C1 | 247 ± 2 | 71 ± 2 |
| C=CC1CN=C(S)O1 | 249 ± 2 | -37 ± 2 |
| C1=CC1.C=NC(=O)S | 256 ± 2 | 216 ± 2 |

Reactions of C=CCCC#N.CN=C=C=CP

| product | barrier (kJ/mol) | reaction energy (kJ/mol) |
|---|---|---|
| CN=C=C(C=P)C(C)CCC#N | 94 ± 4 | -188 ± 4 |

Reactions of BC(=O)C(O)(F)CO

| product | barrier (kJ/mol) | reaction energy (kJ/mol) |
|---|---|---|
| [O+]#C[BH2-]C(O)(F)CO | 55 ± 2 | -97 ± 2 |
| OC[C@@](O)(F)[C@@H]1BO1 | 183 ± 2 | -99 ± 2 |
| O[C@@]1(F)CO[C@]12[BH2-][OH+]2 | 208 ± 3 | 52 ± 2 |

Reactions of C=C=C(S)C=C.N/C=C\C=C\P

| product | barrier (kJ/mol) | reaction energy (kJ/mol) |
|---|---|---|
| C=C1C(S)=CC[C@@H](/C=C\N)[C@@H]1P | 79 ± 4 | -226 ± 4 |
| C=C1C(S)=CC[C@@H](N)[C@H]1/C=C/P | 116 ± 4 | -223 ± 4 |
| C=C=C(S)[C@@H](C)[C@H](C=N)/C=C/P | 135 ± 4 | -79 ± 4 |

Reactions of C=C(CC)COC

| product | barrier (kJ/mol) | reaction energy (kJ/mol) |
|---|---|---|
| C=C(C)CC.C=O | 207 ± 1 | 32 ± 1 |
| CC[C@@H]1C[C@@H]1OC | 321 ± 1 | 31 ± 1 |
| C#CCC.COC | 457 ± 8 | 158 ± 1 |

Reactions of CC1(N)C2=C1C2.OC1=NNCC1

| product | barrier (kJ/mol) | reaction energy (kJ/mol) |
|---|---|---|
| CC1(N)C2=C1C2.O=C1CCNN1 | 71 ± 4 | -30 ± 4 |

Reactions of OC1CC=C=C(F)O1

| product | barrier (kJ/mol) | reaction energy (kJ/mol) |
|---|---|---|
| C#CC(=O)F.C=CO | 95 ± 2 | -13 ± 2 |
| O=C(O)CCC#CF | 217 ± 2 | -94 ± 2 |
| O=CCC(O)C#CF | 231 ± 2 | 15 ± 2 |

Reactions of CCSC1=C(CO)C1C

| product | barrier (kJ/mol) | reaction energy (kJ/mol) |
|---|---|---|
| C=C.C[C@@H]1C(=S)[C@@H]1CO | 201 ± 3 | 54 ± 3 |
| CCS/C(CC)=C1\CO1 | 272 ± 3 | -35 ± 3 |
| C=O.CCSC1=CC1C | 299 ± 9 | 88 ± 3 |
| CCS[C@@H]1[C@H](C)[C@]12CO2 | 314 ± 3 | 2 ± 3 |

Reactions of CP1CCC1=O.NCOC(N)=S

| product | barrier (kJ/mol) | reaction energy (kJ/mol) |
|---|---|---|
| CCP(C)C(=O)SC(=N)OCN | 208 ± 4 | -47 ± 4 |
| CP1CC=C1OSC(N)OCN | 297 ± 4 | 144 ± 4 |

Reactions of COC[NH+]=C=NCc1ccncc1

| product | barrier (kJ/mol) | reaction energy (kJ/mol) |
|---|---|---|
| C=O.C[NH+]=C=NCc1ccncc1 | 305 ± 4 | -9 ± 4 |